Calculated reaction energies (electronic energies, gas phase; machine-learned potential, ±3 kJ/mol)

reactant: CC(C)(C)[C:1]#CN[SiH2][OH:2]
product: CC(C)(C)[CH:1]=C=[NH+][SiH2][O-:2]
bonds: broken O2–H3; formed C1–H3
reaction energy: 95 kJ/mol

reactant: CC(C)(C)[C:1]#C[NH:2][SiH2]O
product: CC(C)(C)[CH:1]=C=[N:2][SiH2]O
bonds: broken N2–H3; formed C1–H3
reaction energy: -52 kJ/mol

reactant: CC(C)(C)[C:1]#[C:2]N[SiH2:3][OH:4]
product: CC(C)(C)/[C:1](=[C:2]1\N[SiH2:3]1)[OH:4]
bonds: broken Si3–O4; formed C1–O4, C2–Si3
reaction energy: 211 kJ/mol